Computed reactions, easiest found (gas phase, electronic energies; reactants and products apart; closed-shell steps only)

reactant: N#CCCS.O=CSC#CF
product: FC#CS.N#CCCSC=O
reaction energy: -11 ± 3 kJ/mol
barrier: 156 ± 3 kJ/mol

reactant: N#CCCS.O=CSC#CF
product: OC(N=C=CCS)SC#CF
reaction energy: 81 ± 3 kJ/mol
barrier: 187 ± 3 kJ/mol

reactant: CCC(C)(N)C(C)(C)F
product: C=C(C)C(C)(N)CC.F
reaction energy: 77 ± 3 kJ/mol
barrier: 233 ± 3 kJ/mol

reactant: CCC(C)(N)C(C)(C)F
product: C/C=C(/C)C(C)(C)F.N
reaction energy: 72 ± 3 kJ/mol
barrier: 344 ± 3 kJ/mol

reactant: CCC(C)(N)C(C)(C)F
product: C.CCC(=N)C(C)(C)F
reaction energy: 52 ± 3 kJ/mol
barrier: 351 ± 9 kJ/mol

reactant: CCC(C)(N)C(C)(C)F
product: CC(C)F.CCC(C)=N
reaction energy: 69 ± 3 kJ/mol
barrier: 425 ± 3 kJ/mol

reactant: CCC(C)(N)C(C)(C)F
product: C.C/C=C(/N)C(C)(C)F
reaction energy: 82 ± 3 kJ/mol
barrier: 442 ± 9 kJ/mol